[R]c1ccccn1 with phosphaethene (addition): calculated barriers against R (electronic energies, gas phase; relative to separate molecules; lowest routes found; ±0.8 kcal/mol)

R = 4-pyridyl: C=P.c1ccc(-c2ccncc2)nc1 → C=P[C@@H]1C=C[C@@H](c2ccncc2)N=C1

barrier, reaction energy (kcal/mol)
R = methoxy, 44, +13
R = 4-pyridyl, 41, +10
R = fluoromethyl, 42, +6
R = dimethylamino, 40, +12
R = oxiranyl, 43, +8